Addition: 10 computed examples (gas phase, electronic energies; relative to separate molecules; machine-learned potential)

(reaction energy; kcal/mol)
C/C(N)=C(/C)S.C=C(C)OC#N>>CC(=S)[C@](C)(N)C[C@@H](C)OC#N  -22.5 ± 0.9
C=C=CCF.C=CO>>C=C(CC=O)CCF  -44.9 ± 0.6
C=C=C[Si](C)(C)C.c1c[nH]cn1>>C/C(=C\[Si](C)(C)C)C1C=NC=N1  -16.8 ± 0.8
C#N.C=C=COC(C)=O>>C#CC(C=N)OC(C)=O  -7.5 ± 0.6
C=C=CC(F)(F)F.c1cc[nH]c1>>C=C=C(C1C=CCN1)C(F)(F)F  4.6 ± 0.8
C=C=CSC.Cl>>CS/C=C(\C)Cl  -31.0 ± 0.4
C=C=CCC#N.C=COC>>C#CC(CC#N)CCOC  -21.5 ± 0.7
C=C=CC1CCC1.CBC>>C=C(CC1CCC1)B(C)C  -46.0 ± 0.7
C=C=CBr.C=CC=C>>C=CC(C)CC#CBr  -17.7 ± 0.6
C=C=CC=C.CO>>C=CCC(=C)OC  -30.3 ± 0.3